Isomers, calculated energies in kJ/mol (electronic energies, gas phase; best shapes found)

isomer,energy
CSC1(CCP)ONC(=O)O1,0
CS[C@]1(ON)C[C@H](P)C(=O)O1,1 ± 3
CS[C@@]12C[C@H](P)[C@@](O)(NO1)O2,52 ± 3
CSC1(ON)CC(P)=C(O)O1,84 ± 3
CSC(CC=P)(ON)OC=O,113 ± 3
CS[C@]1(ON)C[C@@H]2P[C@]2(O)O1,122 ± 3
CS[C@@](O)(C[C@@H]1PC1=O)ON,145 ± 3

---

isomer,energy
N=C1c2cc(Cl)ccc2CC1N,0
N#CC(N)Cc1ccc(Cl)cc1,23 ± 4
N#C[C@H]1CC2=CC=C(Cl)C[C@@H]2N1,121 ± 4

---

isomer,energy
CC(N)(C#N)CCl,0
CC(Cl)(C#N)CN,5 ± 2
CC([NH3+])(C#N)[CH-]Cl,266 ± 2

---

isomer,energy
N#CCC(N)Cl,0
N#CC(N)CCl,31 ± 2
N#CC(Cl)CN,39 ± 2
N#CC([NH3+])[CH-]Cl,301 ± 2

---

isomer,energy
CN/C(C)=C/C=C(\C)F,0
CN/C(C)=C\C=C(\C)F,2 ± 3
C=CC(C)(F)/C(C)=N/C,13 ± 3
CN[C@]1(C)C=C[C@@]1(C)F,64 ± 3

---

isomer,energy
CP(C)C(N)(C#N)CO,0
CP(C)C1(N)COC1=N,48 ± 3
CP(C)N=C=C(N)CO,87 ± 3

---

isomer,energy
CCC(N)([SiH3])C#N,0
CCC(N)=C=N[SiH3],51 ± 2
CCC([NH3+])([SiH2-])C#N,192 ± 2

---

isomer,energy
C=CCC(N)(C#N)C(C)(C)C,0
C=CCN=C=C(N)C(C)(C)C,136 ± 3
C=CCC1(N)[C]NCC1(C)C,157 ± 3

---

isomer,energy
CC/C=C1/OCCC12CO2,0
CCC#CC(C=O)CCO,6 ± 2
CCC#C/C(=C/CO)CO,46 ± 2
CC=C=C=C(CO)CCO,81 ± 2
CCC#CC1(CCO)CO1,89 ± 2

---

isomer,energy
C=C=CC(=O)C(=C)C,0
C=C/C=C1\OC=C1C,59 ± 1
C#C/C=C1/OCC1C,84 ± 1
C=C=CC1=C(C)CO1,109 ± 1